Isomers, calculated energies in kcal/mol (gas phase, no zero-point energy; best shapes found; ±0.7 kcal/mol)

isomer,energy
C[C@@H]1C[C@@](C)(O)N(C)C1=S,0.0
C/N=C(\S)C(C)CC(C)=O,19.5
CC1=C(S)N(C)C(C)(O)C1,21.9
CN/C(S)=C(/C)CC(C)=O,27.5

---

isomer,energy
CC(C)C(C)C(F)=C=S,0.0
C/C(=C(/F)[C]S)C(C)C,25.8
CC(C)C1(C)C(F)=C1S,26.2